Ring closure (ring of 4), calculated reaction energy and barrier (gas phase, no zero-point energy; closed-shell steps only; from a machine-learned potential, ±0.5 kcal/mol)

reaction energy, barrier in kcal/mol
- C=C=NC1=C=CCCP1 → C=C1N=C2PCCC=C12: -31, 17
- C=C=C(C=C)N=C → C=CC1=NCC1=C: -12, 29
- C=C=C(C=C)N=C → C=NC1=CCC1=C: -6, 35
- CC1CN(C)C(=C=O)C1=O → CC1CN(C)C2=C1OC2=O: 33, 36
- C#C/C=C/C=C/OC(F)(F)F → C#C[C@H]1C=C[C@@H]1OC(F)(F)F: 13, 38
- CN(C)/C=C\C=C\[N+](=O)[O-] → CN(C)/C=C\C1C=[N+]([O-])O1: 27, 39
- CC#C/C=C/C=C/Br → CC#C[C@H]1C=C[C@@H]1Br: 12, 39
- C/C=C\C=C=C(Cl)SC → CS/C(Cl)=C1/C=CC1C: -6, 39
- C/C=C/C=C/N(C)C → C[C@H]1C=C[C@@H]1N(C)C: 17, 40
- C=C(F)C(=C)B1CC1(C)C → CC1(C)CB1C1=C(F)CC1: 7, 42
- N#C/C=C\C=C\S → N#C[C@H]1C=C[C@H]1S: 17, 42
- C=C/C(C#CBr)=C/C → CC1CC=C1C#CBr: 10, 44
- C#C/C=C/C=C/CC → C#C[C@H]1C=C[C@@H]1CC: 15, 44
- C#C/C=C(\C)C=C → C#CC1CC=C1C: 13, 45
- CC(C)(C)/C=C/C=C\C1CO1 → CC(C)(C)[C@H]1C=C[C@H]1[C@H]1CO1: 14, 45
- C=C(C)/C=C(/C)C#N → CC1=CC(C)(C#N)C1: 10, 46
- C=C/C=C/C → CC1C=CC1: 12, 46
- C/C(=C\Cc1ccccc1)[N+](=O)[O-] → CC1=[N+]([O-])OC1Cc1ccccc1: 16, 46
- NC/C=C/C=C\S → NC[C@H]1C=C[C@H]1S: 13, 47
- C=C/C=C(/C)CC → CCC1(C)C=CC1: 12, 48
- C=CC/C=C/C=C\C → C=CC[C@H]1C=C[C@H]1C: 12, 51
- C/C=C\C=O → CC1C=CO1: 24, 55
- C/C(=C\C(=O)O)P(C)C → CP(C)C1(C)C=C(O)O1: 39, 55
- C#CCNC → C[NH+]1C=[C-]C1: 54, 60
- C=C(C)C(=O)O → CC1=C(O)OC1: 43, 66